Computed reactions and their energies (gas phase, electronic energies; products apart; ±0.7 kcal/mol)

C/C=N/C1(F)CC1=C=C(O)F
1. C/C=[NH+]/C1(F)CC1=C=C([O-])F; ΔE = 18 kcal/mol
2. C=C1C(F)=NC(C)/C1=C(\O)F; ΔE = -65 kcal/mol
3. C/C=N/C1(F)C/C1=C/C(=O)F; ΔE = -42 kcal/mol
4. C/C=N/C(C)(F)C#CC(=O)F; ΔE = -43 kcal/mol
5. C/C=N/C(F)CC#CC(=O)F; ΔE = -45 kcal/mol
6. C/C=N/C1(F)CC1=C=C=O.F; ΔE = 4 kcal/mol
CC(C)(O)SCF
1. C=S.CC(C)=O.F; ΔE = 26 kcal/mol
2. CC(C)=O.FCS; ΔE = 12 kcal/mol
3. C=C(C)O.FCS; ΔE = 23 kcal/mol
4. C=C(C)SCF.O; ΔE = 17 kcal/mol
5. CC(C)=S.OCF; ΔE = 19 kcal/mol
6. CC(O)CSCF; ΔE = 4 kcal/mol
7. C.CC(=O)SCF; ΔE = 4 kcal/mol
C=CCOC1CN(C)CN1
1. C=CC.CN1CNC(=O)C1; ΔE = -16 kcal/mol
2. C=CCNCN(C)CC=O; ΔE = 3 kcal/mol
3. C=CCOC(CNC)N=C; ΔE = 9 kcal/mol
4. CN1CC2OCCCN2C1; ΔE = -17 kcal/mol